[3,3] sigmatropic shift: 6 computed examples (gas phase, no zero-point energy; closed-shell steps only)

(barrier, reaction energy; eV)
C#COCN=C=O | C=NC(=O)C=C=O | 0.93 ± 0.02 | -1.42 ± 0.02
C#CC(=O)OC1=C(Cl)CC1 | O=C=C=CC1(Cl)CCC1=O | 1.47 ± 0.03 | -0.38 ± 0.03
C=COC1(F)C=NCN1 | O=CCN1C=C(F)NC1 | 2.07 ± 0.03 | +0.43 ± 0.03
O=C1OC(N=S)[SiH2]1 | O=C1OSN=C[SiH2]1 | 1.87 ± 0.09 | -1.04 ± 0.09
C=C1NC(=O)C(=C)C1C | CC1C(=N)CCC1=C=O | 3.65 ± 0.09 | +0.85 ± 0.03
C[C@@](OC=N)(C(=S)S)[C@@H](F)Cl | C/C(=C(/S)SNC=O)C(F)Cl | 1.81 ± 0.03 | -0.20 ± 0.03